Calculated reaction path (electronic energies, gas phase; ±0.6 kcal/mol)

C=N[C@@H](N)[C@@H](C)CC → C/C=C/C.C/N=C/N

Reactant (Å):
C 0.814 -2.409 0.293
N 1.207 -1.206 0.281
C 0.368 -0.236 0.969
N 1.125 0.208 2.133
C -0.035 0.875 -0.018
C 1.167 1.659 -0.530
C -0.851 0.329 -1.191
C -2.154 -0.355 -0.796
H -0.105 -2.730 0.791
H 1.411 -3.164 -0.205
H -0.543 -0.712 1.348
H 2.041 0.515 1.833
H 0.665 1.006 2.556
H -0.681 1.554 0.552
H 1.846 1.006 -1.075
H 1.722 2.127 0.281
H 0.837 2.451 -1.202
H -1.076 1.162 -1.860
H -0.224 -0.362 -1.760
H -2.764 0.301 -0.173
H -1.980 -1.275 -0.239
H -2.737 -0.613 -1.678

Transition state (Å), 49.7 kcal/mol above it:
C 0.582 -1.964 -0.443
N 1.349 -1.215 0.378
C 0.659 -0.511 1.266
N 1.382 0.139 2.279
C -0.152 0.904 -0.007
C 1.008 1.779 -0.392
C -0.825 0.186 -1.016
C -2.253 -0.253 -0.802
H -0.276 -2.501 -0.025
H 1.111 -2.512 -1.214
H -0.321 -0.859 1.601
H 2.291 0.429 1.953
H 0.884 0.907 2.700
H -0.760 1.251 0.823
H 1.624 1.282 -1.140
H 1.641 2.015 0.462
H 0.660 2.725 -0.813
H -0.559 0.430 -2.042
H -0.121 -1.005 -1.036
H -2.950 0.567 -0.978
H -2.399 -0.595 0.224
H -2.525 -1.072 -1.467

Product (Å), at 7.2 kcal/mol:
C 1.313 -1.857 -0.622
N 1.772 -1.168 0.565
C 0.925 -1.020 1.496
N 1.251 -0.445 2.703
C -0.447 1.328 -0.394
C 0.833 1.732 -1.052
C -1.451 0.699 -1.003
C -2.719 0.273 -0.333
H 0.265 -2.173 -0.559
H 1.932 -2.736 -0.797
H -0.109 -1.372 1.430
H 2.120 0.062 2.703
H 0.502 0.001 3.202
H -0.545 1.556 0.664
H 0.822 1.478 -2.112
H 1.679 1.224 -0.585
H 1.001 2.806 -0.961
H -1.354 0.469 -2.060
H 1.421 -1.202 -1.487
H -3.589 0.744 -0.794
H -2.710 0.539 0.723
H -2.862 -0.806 -0.413

Changing bonds at start, saddle and product (Å; atoms numbered as listed): C3–C5 1.54, 2.07, 3.31; C7–H19 1.09, 1.38, 3.48; C1–H19 3.08, 1.33, 1.09